Computed barriers for different R in [R][SiH2]Cl with pyrrole (addition) (gas phase, no zero-point energy; relative to separate molecules; lowest routes found; ±0.7 kcal/mol)

R = fluoro: F[SiH2]Cl.c1cc[nH]c1 → F[Si@@H](Cl)[C@H]1C=CCN1

barrier, kcal/mol
N#CC[SiH2]Cl.c1cc[nH]c1 → N#CC[Si@@H](Cl)[C@H]1C=CCN1: 31.8
Cl[SiH2]Br.c1cc[nH]c1 → Cl[Si@@H](Br)[C@@H]1C=CCN1: 32.1
COC[SiH2]Cl.c1cc[nH]c1 → COC[Si@@H](Cl)[C@H]1C=CCN1: 35.2
F[SiH2]Cl.c1cc[nH]c1 → F[Si@@H](Cl)[C@H]1C=CCN1: 36.4
OB(O)[SiH2]Cl.c1cc[nH]c1 → OB(O)[Si@@H](Cl)[C@H]1C=CCN1: 37.6